Substituent effects on [R]C1CN1 with ozone (hydrogen transfer between molecules), computed (gas phase, electronic energies; relative to separate molecules; products in contact; lowest routes found; from a machine-learned potential, ±0.09 eV)

R = methoxymethyl: COCC1CN1.O=[O+][O-] → COCC1C=[NH+]1.[O-]OO

R,barrier / eV,reaction energy / eV
allyl,1.11,0.93
methoxymethyl,1.14,0.95
4-chlorophenyl,1.19,0.96
vinyl,1.19,1.00
2-oxopropyl,1.29,1.07